[1,2] hydrogen shift: 6 computed examples (electronic energies, gas phase; closed-shell steps only; from a machine-learned potential)

(reaction energy, barrier; kcal/mol)
- CC1=NCOB1 → Cc1[bH-]oc[nH+]1: 12 ± 1, 56 ± 1
- CSC1SC=CCC1=O → CSC1S[C]CCC1=O: 43 ± 1, 65 ± 1
- CO/C([O-])=C/C#N → [CH2-][OH+]C(=O)[CH-]C#N: 72 ± 1, 85 ± 1
- COC=[NH2+] → C[OH+][C]N: 66 ± 1, 94 ± 1
- CC/C(C)=C/OCCNS → CC/C(C)=C/OCC[NH2+][S-]: 9 ± 1, 45 ± 1
- NCC(=S)C(=S)SN → [NH+]#[SH]=C([S-])C(=S)CN: 49 ± 1, 79 ± 2